[1,3] hydrogen shift, calculated (gas phase, no zero-point energy; closed-shell steps only; from a machine-learned potential, ±3 kJ/mol)

reaction energy in kJ/mol
- OC=C=C1SCC1S → O=C/C=C1/SCC1S: -108
- C#CC(N)=C=C(C)Cl → C#CC(=N)/C=C(/C)Cl: -69
- CC/N=C(/N)C#CCCl → CCNC(=N)C#CCCl: -3
- C/N=C(/N)C(=O)C1CN1 → CNC(=N)C(=O)C1CN1: -29
- C[C@]1([C@H](Cl)ON)NC1=S → C[C@]1([C@H](Cl)ON)N=C1S: 12
- CC#CC(O)(CN)/C(O)=C\C → CC#CC(O)(CN)C(=O)CC: -56
- N/N=C(\Br)C[SiH2][SiH3] → NN/C(Br)=C\[SiH2][SiH3]: 57
- C/C=C/C(O)/C=C/N → C/C=C/C(O)CC=N: -4
- CN[C@H](N)[C@H](Cl)C(C)=O → C=C(O)[C@@H](Cl)[C@@H](N)NC: 29
- C=C(N)[C@@H]1[C@H]2COC[C@@H]1C2 → [CH-]=C([NH3+])[C@@H]1[C@H]2COC[C@@H]1C2: 291